Easiest reactions found, calculated (gas phase, electronic energies; relative to separate molecules; ±4 kJ/mol)

{"reactant": "FC/C=C/CCl.N=C=C(S)C=N", "reactions_kj_mol": [{"product": "N#C[C@@](S)(C=N)[C@H](CCl)CCF", "barrier": 89, "reaction_energy": -170, "type": "addition"}, {"product": "N=CC(=S)C(=N)C(CF)CCCl", "barrier": 94, "reaction_energy": -131, "type": "addition"}, {"product": "N=CC(=S)C(=N)C(CCl)CCF", "barrier": 97, "reaction_energy": -137, "type": "addition"}, {"product": "N=C1C(S)=CN[C@@H](CF)[C@@H]1CCl", "barrier": 100, "reaction_energy": -235, "type": "[4+2] cycloaddition"}, {"product": "N#C[C@@](S)(C=N)[C@@H](CCl)CCF", "barrier": 104, "reaction_energy": -158, "type": "addition"}, {"product": "N=CC(S)(C=N)C(/C=C/F)CCl", "barrier": 178, "reaction_energy": -95, "type": "addition"}]}